[1,3] hydrogen shift, calculated barrier and reaction energy (electronic energies, gas phase; closed-shell steps only; machine-learned potential, ±0.03 eV)

(barrier, reaction energy; eV)
NC(=O)c1cnco1 → N=C(O)c1cnco1: 2.03, 0.50
CC(CC=O)N[N+](=O)[O-] → CC(CC=O)/N=[N+](\[O-])O: 1.74, 0.39
CCC(N)N(OC)S[SiH3] → CCC(N)[NH+](OC)S[SiH2-]: 2.05, 1.75
CC(C)=C1CNNC1=O → CC(C)=C1CNN=C1O: 2.20, 0.27
CC(CO)P(=O)(O)O → CC(CO)=P(O)(O)O: 3.02, 1.84
C=C=C=C(P)SSC → C=C=CC(=P)SSC: 1.99, -0.44